Lowest calculated barriers found (gas phase, electronic energies; relative to separate molecules; products apart, ions in contact; closed-shell steps only; ±0.6 kcal/mol)

reaction, reaction energy, barrier (kcal/mol)
CCC(Cl)CC(O)O >> CCC(Cl)CC=O.O  +12  47
CCC(Cl)CC(O)O >> C/C=C/CC(O)O.Cl  +18  54
CCC(Cl)CC(O)O >> CC/C=C/C(O)O.Cl  +22  54
CCC(Cl)CC(O)O >> CC(CCl)CC(O)O  +2  69
CCC(Cl)CC(O)O >> CCC(Cl)/C=C\O.O  +19  71
CCC(Cl)CC(O)O >> CCCC(Cl)C(O)O  +1  73
CCC(Cl)CC(O)O >> CCC(C)Cl.O=CO  +1  82
CCC(CO)C(C)=C=O >> CC[C@@H]1COC(=O)[C@@H]1C  -34  45
CCC(CO)C(C)=C=O >> CC[C@@H]1[C@H](O)[C@]1(C)C=O  +1  50
CCC(CO)C(C)=C=O >> C=O.CC/C=C(/C)C=O  +15  54
CCC(CO)C(C)=C=O >> C=O.CC/C=C(\C)C=O  +13  54
CCC(CO)C(C)=C=O >> C[C@@H]1C(=O)CC[C@@H]1CO  -22  63
CCC(CO)C(C)=C=O >> C=C(CC)C(C)=C=O.O  +5  71
CCC(CO)C(C)=C=O >> C=O.CCCC(C)=C=O  +19  92
CNC#CF.O=c1socc1F >> CNC1=C(F)C2(O1)SOC=C2F  -25  20
COCOC(=[OH+])Cc1ccc(C(F)(F)F)cc1 >> C=O.COC(=[OH+])Cc1ccc(C(F)(F)F)cc1  +10  63
CON=C=S.N#CC1NCS1 >> CO/N=C(/S)N=C=C1NCS1  +9  33
BNC[C@@H](OC)[C@H](O)C(=C)C >> BNCC(C=O)OC.C=CC  +18  94
C=C(OCF)C(C)(C)C >> CC(C)(C)C(=O)CCF  -17  78
C=C(OCF)C(C)(C)C >> C#CC(C)(C)C.OCF  +32  80
C=NC(C(N)=O)=C(C)C >> C=N/C(C(=C)C)=C(\N)O  +18  34
C=NC(C(N)=O)=C(C)C >> CC(C)C1=NCOC1=N  -6  63
C=NC(C(N)=O)=C(C)C >> C#[N+]/C(=C(/N)[O-])C(C)C  +28  64
C=NC(C(N)=O)=C(C)C >> CN=C=C(C)C.N=C=O  +24  78